Calculated reaction energies (gas phase, no zero-point energy; products apart; closed-shell steps only; machine-learned potential, ±0.02 eV)

reactant: CC(=O)C(=N)/N=C/O
product: CC(=O)C(=N)NC=O
reaction energy: -0.68 eV

reactant: CC(=O)C(=N)/N=C/O
product: C=C([O-])C(=[NH2+])/N=C/O
reaction energy: 0.98 eV

reactant: CC(=O)C(=N)/N=C/O
product: C=C(O)C(=N)/N=C/O
reaction energy: 0.26 eV


reactant: CCCCC(=S)C=N
product: C=C(S)C=N.C=CC
reaction energy: 1.19 eV

reactant: CCCCC(=S)C=N
product: N=CC1(S)CCCC1
reaction energy: -0.38 eV

reactant: CCCCC(=S)C=N
product: CCC/C=C(\S)C=N
reaction energy: -0.08 eV

reactant: CCCCC(=S)C=N
product: C#N.CCCCC=S
reaction energy: 0.62 eV


reactant: NC1(N)COC1(F)Br
product: NC(N)(CBr)C(=O)F
reaction energy: -1.15 eV

reactant: NC1(N)COC1(F)Br
product: C=C(N)N.O=C(F)Br
reaction energy: -0.19 eV

reactant: NC1(N)COC1(F)Br
product: N.N=C1COC1(F)Br
reaction energy: 0.89 eV

reactant: NC1(N)COC1(F)Br
product: COC(F)(Br)C(=N)N
reaction energy: -0.40 eV

reactant: NC1(N)COC1(F)Br
product: NC(N)(F)C1(Br)CO1
reaction energy: 0.08 eV


reactant: C=C(C)CNOC(C)=O
product: C=C(C)C=N.CC(=O)O
reaction energy: -1.20 eV

reactant: C=C(C)CNOC(C)=O
product: C=C(C)CNOC(=C)O
reaction energy: 1.13 eV

reactant: C=C(C)CNOC(C)=O
product: C=C1CNOC(C)OC1
reaction energy: 0.78 eV

reactant: C=C(C)CNOC(C)=O
product: C=CC.C=NOC(C)=O
reaction energy: 0.86 eV